Computed reactions and their energies (gas phase, no zero-point energy; reactants and products apart; closed-shell steps only; ±0.6 kcal/mol)

Start: C[C@]1(Cl)O[C@H]2N[C@H]21

| product | reaction energy (kcal/mol) | kind |
|---|---|---|
| CC(=O)C1C=N1.Cl | 2 | loss of hydrogen chloride |
| CC1=CNC(Cl)O1 | -34 |  |
| C/C(Cl)=C/NC=O | -47 |  |

Start: F[C@]1(Cl)NSC[C@@H]2C=C21

| product | reaction energy (kcal/mol) | kind |
|---|---|---|
| Cl.FC1=NSCC2C=C12 | 9 | loss of hydrogen chloride |
| ClC1=NSCC2C=C12.F | 7 | loss of hydrogen fluoride |
| Cl.FC1=C2C=C2CSN1 | 31 | loss of hydrogen chloride |
| FC1=C[C@H]2CSN[C@@]12Cl | -28 |  |
| N[C@](F)(Cl)C1=C[C@H]1C=S | -3 |  |
| FC1(Cl)C2=CCCSN21 | -4 |  |

Start: COC1(C)OC=CC=CO1

| product | reaction energy (kcal/mol) | kind |
|---|---|---|
| C=C(OC)O/C=C\CC=O | 17 |  |
| CO[C@]12C[C@H](C=CCO1)O2 | 10 |  |
| CC(=O)OC(C)/C=C\C=O | -23 |  |

Start: N.[SiH3]C1C=CCC1

| product | reaction energy (kcal/mol) | kind |
|---|---|---|
| N[SiH2]C1C=CCC1.[H][H] | -8 |  |
| N[C@H]1CC[C@@H]([SiH3])C1 | -13 | addition |
| N[C@H]1CC[C@H]([SiH3])C1 | -14 | addition |
| N[C@H]1CCC[C@H]1[SiH3] | -13 | addition |
| N[C@H]1CCC[C@@H]1[SiH3] | -12 | addition |

Start: C[Si@]12CCO[C@@]1(F)CC2

| product | reaction energy (kcal/mol) | kind |
|---|---|---|
| C[Si]1(F)CCOC12CC2 | -37 |  |
| C[Si]12CC=C1OCC2.F | 36 | loss of hydrogen fluoride |
| C=C[Si@]1(C)CC[C@@]1(O)F | 6 |  |
| C=[Si]1CCOC1(F)CC | 27 |  |

Start: C=C1NOC2(C)CCN12

| product | reaction energy (kcal/mol) | kind |
|---|---|---|
| C=C1CCN1C(=C)NO | 10 |  |
| C=C.C=C1N=C(C)ON1 | 1 | retro-[2+2] cycloaddition |

Start: C=NC(S)CO.NOC1=CC1Cl

| product | reaction energy (kcal/mol) | kind |
|---|---|---|
| C=N[C@H](CO)S[C@]1(ON)C[C@H]1Cl | -44 | addition |

Start: N/C=C/COC(O)=C=O

| product | reaction energy (kcal/mol) | kind |
|---|---|---|
| C=CC(N)C(=O)C(=O)O | -47 | [3,3] sigmatropic shift |
| N/C=C/[C@H]1O[C@@]1(O)C=O | -18 |  |

Start: C#C/C(C)=[O+]\C(C)(C)C

| product | reaction energy (kcal/mol) | kind |
|---|---|---|
| C#C/C(C)=[O+]\CC(C)C | 6 |  |
| C=C1CC(C)(C)[O+]=C1C | -46 |  |
| CC=C=C=[O+]C(C)(C)C | 10 | [1,3] shift of a group |

Start: C=CC1C=CCC1.CN=[N+]=[N-]

| product | reaction energy (kcal/mol) | kind |
|---|---|---|
| C=C[C@H]1CC[C@H]2N=NN(C)[C@@H]12 | -31 | [3+2] cycloaddition |
| CN1N=NC[C@H]1[C@H]1C=CCC1 | -29 | [3+2] cycloaddition |
| C=CC1C=CCN(/N=N/C)C1 | -10 |  |

Start: C=C(C)C[C]O

| product | reaction energy (kcal/mol) | kind |
|---|---|---|
| C=C(C)C.[C-]#[O+] | -53 | loss of carbon monoxide |

Start: C[C@H]1CC=N[C@@H]1F

| product | reaction energy (kcal/mol) | kind |
|---|---|---|
| CC1C=CN=C1.F | 14 | loss of hydrogen fluoride |
| C.FC1C=CC=N1 | 23 | loss of methane |